Isomers, calculated energies in kcal/mol (gas phase, no zero-point energy; best shapes found; machine-learned potential, ±0.6 kcal/mol)

| isomer | energy |
|---|---|
| O=C=NC=O | 0.0 |
| N#COC=O | 24.0 |
| [C-]#[N+]OC=O | 81.2 |

| isomer | energy |
|---|---|
| CNCCSC(C)=S | 0.0 |
| CC1SCCN(C)S1 | 2.4 |
| C=CSN(C)CCS | 22.2 |
| C[CH-][S+]1SCCN1C | 40.4 |

| isomer | energy |
|---|---|
| CC(=S)C(=O)C(C)C | 0.0 |
| C=C(S)C(=O)C(C)C | 0.9 |
| CC(=S)C(O)=C(C)C | 4.5 |
| C=C(S)C(O)=C(C)C | 13.3 |
| CC(C)/C(O)=C1\CS1 | 18.7 |
| CC(C)C1=C(S)CO1 | 27.4 |

| isomer | energy |
|---|---|
| CC/N=C(\N)N(C)[SiH3] | 0.0 |
| CC/N=C(/N)N(C)[SiH3] | 5.9 |
| CCN1NC1N(C)[SiH3] | 46.7 |
| CCN([NH-])/C=[N+](/C)[SiH3] | 59.2 |
| CC[N-]N/C=[N+](/C)[SiH3] | 62.1 |